Computed reactions and their energies (electronic energies, gas phase; reactants and products apart; closed-shell steps only)

Reactions of CC(=O)OCO/C=C/C(C)(C)C

| product | reaction energy (kcal/mol) |
|---|---|
| C=C1OCOCC(C(C)(C)C)O1 | 16.7 ± 0.5 |
| C=CC(C)(C)C.CC(=O)OC=O | 3.9 ± 0.5 |
| COCO/C=C/C(C)(C)C.[C-]#[O+] | 29.4 ± 0.5 |

* * *

Reactions of N=C1OC(=O)C1=O.NOC(N)Cl

| product | reaction energy (kcal/mol) |
|---|---|
| N=C1OC(=O)[C@]1(O)NO[C@H](N)Cl | -15.4 ± 0.8 |
| N=C1O[C@](O)(N[C@H](Cl)ON)C1=O | -7.1 ± 0.8 |

* * *

Reactions of CCC[C@H](C#CO)S[C@@H]1CS1

| product | reaction energy (kcal/mol) |
|---|---|
| CCCC=C=CO.S=C1CS1 | 13.8 ± 0.8 |
| CCCC(C#CO)SCC=S | 0.8 ± 0.8 |
| CCC[C@H](C=C=O)S[C@@H]1CS1 | -31.2 ± 0.8 |
| CCCC=C=C(O)CSC=S | -16.2 ± 0.8 |
| C=C(S)SC(C#CO)CCC | 2.1 ± 0.8 |
| OC1=C[C@H](S[C@@H]2CS2)CCC1 | -46.3 ± 0.8 |

* * *

Reactions of O=C(C(=S)Cl)C1C=C1

| product | reaction energy (kcal/mol) |
|---|---|
| S=C(Cl)c1ccco1 | -53.9 ± 0.6 |
| O=C1C(Cl)SC12C=C2 | -4.7 ± 0.6 |
| OC(C(=S)Cl)=C1C=C1 | 1.8 ± 0.6 |

* * *

Reactions of CC(C)(C)CC(=O)OP(=O)(O)O.NO

| product | reaction energy (kcal/mol) |
|---|---|
| CC(C)(C)CC(=O)O.O=P([O-])(O)[NH2+]O | 10.0 ± 1.0 |
| CC(C)(C)C.NOC(=O)OP(=O)(O)O | -0.8 ± 1.0 |

* * *

Reactions of CCC(C)C(=O)N(C)OC

| product | reaction energy (kcal/mol) |
|---|---|
| C=O.CCC(C)/C(O)=N/C | -9.5 ± 0.7 |
| C=NC(=O)C(C)CC.CO | -9.4 ± 0.7 |
| C/C=C(\O)N(C)OC.C=C | 47.9 ± 0.7 |
| CCC(C)C(=O)[N+](C)(C)[O-] | 18.8 ± 0.7 |
| C=NOC.CCC(C)C=O | 28.0 ± 0.7 |

* * *

Reactions of CCCNCNC

| product | reaction energy (kcal/mol) |
|---|---|
| C=NCCC.CN | 15.0 ± 0.5 |
| C=CC.CNCN | 17.2 ± 0.5 |
| CCC.CNC=N | -1.2 ± 0.5 |

* * *

Reactions of CCO/C=C/CC(C)=O

| product | reaction energy (kcal/mol) |
|---|---|
| C=C.CC(=O)CCC=O | 8.6 ± 0.4 |
| CCOC1CC=C(C)O1 | -3.9 ± 0.4 |
| CCO/C=C/C=C(/C)O | 6.0 ± 0.4 |
| C=C(O)C/C=C/OCC | 10.8 ± 0.4 |
| C=CCC(C)=O.CC=O | 8.6 ± 0.4 |